Calculated reactions (gas phase, electronic energies; relative to separate molecules; closed-shell steps only)

Start: CC1(ON)CS1.CO/C=N/S
→ CO[C@H](NS)NO[C@]1(C)CS1: activation energy 45 ± 1 kcal/mol
→ CC1(ON/C=N/S)CS1.CO: activation energy 53 ± 1 kcal/mol


Start: C=C/C(=C/O)CC(C)N
→ C[C@H]1C/C(=C\O)[C@@H](C)N1: activation energy 66 ± 1 kcal/mol
→ CC1C/C(=C\O)CCN1: activation energy 67 ± 1 kcal/mol
→ C=CC(=C)C=O.CCN: activation energy 69 ± 2 kcal/mol
→ C=CC(=C)CO.C=CN: activation energy 70 ± 1 kcal/mol
→ C=C[C@H](C=O)C[C@@H](C)N: activation energy 73 ± 1 kcal/mol
→ C/C=C(\C=O)CC(C)N: activation energy 83 ± 2 kcal/mol


Start: CCN(C)C(C)(CN)SC
→ CCN(C)/C(C)=C\N.CS: activation energy 45 ± 1 kcal/mol
→ C=C.CNC(C)(CN)SC: activation energy 68 ± 1 kcal/mol
→ CC[NH+](C)C(C)([CH-]N)SC: activation energy 68 ± 1 kcal/mol
→ CCNC.CS/C(C)=C\N: activation energy 72 ± 1 kcal/mol


Start: NCC1CSCO1
→ [NH3+]C[C-]1CSCO1: activation energy 70 ± 1 kcal/mol
→ OC1CNCSC1: activation energy 71 ± 1 kcal/mol
→ N/C=C/CSCO: activation energy 71 ± 1 kcal/mol
→ C=O.NCC1CS1: activation energy 73 ± 1 kcal/mol
→ C=C1CSCO1.N: activation energy 75 ± 1 kcal/mol
→ NC/C=C\SCO: activation energy 76 ± 1 kcal/mol
→ N=CC1CSCO1.[H][H]: activation energy 109 ± 1 kcal/mol